Easiest reactions found, calculated (gas phase, electronic energies; relative to separate molecules; products apart, ions in contact; closed-shell steps only)

{
 "reactant": "COCOCP(C)C.CS",
 "reactions_ev": [
  {
   "product": "C=P(C)(C)SC.COCO",
   "barrier": 2.52,
   "reaction_energy": 0.08,
   "error": 0.03
  },
  {
   "product": "COCSC.CP(C)CO",
   "barrier": 2.56,
   "reaction_energy": -0.11,
   "error": 0.03
  }
 ]
}

---

{
 "reactant": "COCOCCC(=O)O.CS",
 "reactions_ev": [
  {
   "product": "COCOCCC(O)(O)SC",
   "barrier": 1.86,
   "reaction_energy": 0.03,
   "error": 0.03,
   "type": "addition"
  },
  {
   "product": "COCOCCC(=O)SC.O",
   "barrier": 2.01,
   "reaction_energy": -0.05,
   "error": 0.03
  },
  {
   "product": "C=[O+]CCC(=O)O.CO.C[S-]",
   "barrier": 2.93,
   "reaction_energy": 2.5,
   "error": 0.09,
   "type": "loss of methanol"
  },
  {
   "product": "CCOCOC.CSC(=O)O",
   "barrier": 3.53,
   "reaction_energy": -0.2,
   "error": 0.03
  },
  {
   "product": "COCOCCC(O)OSC",
   "barrier": 4.5,
   "reaction_energy": 0.8,
   "error": 0.03,
   "type": "addition"
  },
  {
   "product": "COCOCCC=O.CSO",
   "barrier": 4.59,
   "reaction_energy": 1.46,
   "error": 0.03
  }
 ]
}

---

{
 "reactant": "COCOC.CS",
 "reactions_ev": [
  {
   "product": "CO.COCSC",
   "barrier": 2.47,
   "reaction_energy": -0.08,
   "error": 0.02
  },
  {
   "product": "CCS.COCO",
   "barrier": 4.26,
   "reaction_energy": -0.48,
   "error": 0.02
  }
 ]
}

---

{
 "reactant": "CO.COCOCB(O)O",
 "reactions_ev": [
  {
   "product": "C=O.COCOCB(O)O.[H][H]",
   "barrier": 3.21,
   "reaction_energy": 1.27,
   "error": 0.03,
   "type": "loss of hydrogen"
  }
 ]
}

---

{
 "reactant": "CO.COCOCF",
 "reactions_ev": [
  {
   "product": "COCOC.OCF",
   "barrier": 2.36,
   "reaction_energy": 0.07,
   "error": 0.02
  },
  {
   "product": "COCF.COCO",
   "barrier": 3.51,
   "reaction_energy": -0.07,
   "error": 0.02
  }
 ]
}

---

{
 "reactant": "C=CCCOCOC.CO",
 "reactions_ev": [
  {
   "product": "COCCCCOCOC",
   "barrier": 2.54,
   "reaction_energy": -0.83,
   "error": 0.02,
   "type": "addition"
  },
  {
   "product": "COCOCCC(C)CO",
   "barrier": 2.81,
   "reaction_energy": -1.2,
   "error": 0.09,
   "type": "addition"
  },
  {
   "product": "C=CCCOC.COCO",
   "barrier": 3.04,
   "reaction_energy": -0.15,
   "error": 0.02
  }
 ]
}

---

{
 "reactant": "CO.COCOCC(=O)O",
 "reactions_ev": [
  {
   "product": "COCOCC(O)(O)OC",
   "barrier": 1.62,
   "reaction_energy": -0.14,
   "error": 0.02,
   "type": "addition"
  },
  {
   "product": "COC(=O)O.COCOC",
   "barrier": 3.33,
   "reaction_energy": -0.4,
   "error": 0.02
  }
 ]
}

---

{
 "reactant": "CO.COCOCOC(C)=O",
 "reactions_ev": [
  {
   "product": "COCOCOC(C)(O)OC",
   "barrier": 1.82,
   "reaction_energy": 0.0,
   "error": 0.02,
   "type": "addition"
  },
  {
   "product": "COC(C)=O.COCOCO",
   "barrier": 1.82,
   "reaction_energy": -0.21,
   "error": 0.02
  }
 ]
}